Calculated reactions and barriers (gas phase, electronic energies; relative to separate molecules; from a machine-learned potential, ±0.8 kcal/mol)

CN(C)[CH:4]=[CH2:3].COC(/C=[CH:1]/[SiH3])=[O:2] → COC1=C[C@H:1]([SiH3])[C@H:4](N(C)C)[CH2:3][O:2]1 ([4+2] cycloaddition): formed C1-C4, O2-C3; reaction energy -2.2 kcal/mol, barrier 42.2 kcal/mol